Computed reactions, easiest found (gas phase, no zero-point energy; relative to separate molecules; products apart, ions in contact; closed-shell steps only; from a machine-learned potential)

# OC(O)C(O)CS
  O.O=CC(O)CS   barrier 44.1 ± 0.5 kcal/mol   ΔE 12.2 ± 0.5 kcal/mol
  O.O/C=C(\O)CS   barrier 72.5 ± 0.5 kcal/mol   ΔE 16.3 ± 0.5 kcal/mol
  O.OC(O)/C=C/S   barrier 74.0 ± 0.5 kcal/mol   ΔE 16.9 ± 0.5 kcal/mol
  C=C(O)C(O)O.S   barrier 78.8 ± 0.5 kcal/mol   ΔE 20.6 ± 0.5 kcal/mol
  O=C(O)C(O)CS.[H][H]   barrier 85.2 ± 0.5 kcal/mol   ΔE 10.5 ± 0.5 kcal/mol
  O.OC(O)=CCS   barrier 86.0 ± 0.5 kcal/mol   ΔE 11.9 ± 0.5 kcal/mol
  O=CO.OCCS   barrier 86.8 ± 0.5 kcal/mol   ΔE 5.3 ± 0.5 kcal/mol
# C#CNOC=O
  N=C=COC=O   barrier 30.4 ± 0.4 kcal/mol   ΔE -44.7 ± 0.4 kcal/mol
  C=C=N.O=C=O   barrier 32.8 ± 0.5 kcal/mol   ΔE -73.6 ± 0.4 kcal/mol
  O=CC=C=[NH+][O-]   barrier 59.5 ± 0.6 kcal/mol   ΔE 14.0 ± 0.4 kcal/mol
# CC(=N)NOCCO
  CC(=N)N.O=CCO   barrier 46.0 ± 0.6 kcal/mol   ΔE -29.6 ± 0.6 kcal/mol
  C=C(N)NOCCO   barrier 66.7 ± 0.6 kcal/mol   ΔE 10.1 ± 0.6 kcal/mol
# CC(=N)C#CBr.C[C@@H]1[C@@H]2S[C@]12O
  CC1=C=C(Br)S[C@]2(O)[C@H](C)[C@@H]2N1   barrier 48.6 ± 2.2 kcal/mol   ΔE -45.4 ± 0.8 kcal/mol
# C=C(C)/C(N)=N\C
  C=NC(N)=C(C)C   barrier 39.0 ± 0.5 kcal/mol   ΔE 6.7 ± 0.5 kcal/mol
  C=C(C)C(=N)NC   barrier 44.0 ± 0.5 kcal/mol   ΔE -3.5 ± 0.5 kcal/mol
# CN(O)C#CC(Cl)=C=O
  CN=C=C(O)C(Cl)=C=O   barrier 40.5 ± 2.2 kcal/mol   ΔE -41.6 ± 0.6 kcal/mol
  CN=C=C=C(Cl)C(=O)O   barrier 43.1 ± 2.2 kcal/mol   ΔE -60.8 ± 0.6 kcal/mol
  C=[N+]([O-])/C=C/C(Cl)=C=O   barrier 74.0 ± 0.7 kcal/mol   ΔE -18.8 ± 0.6 kcal/mol
# C=CC1C=C1Cl.OCC1=CC1S
  C=C[C@@H]1[C@H](Cl)[C@H]1[C@]1(CO)C=C1S   barrier 13.8 ± 0.9 kcal/mol   ΔE -54.1 ± 0.8 kcal/mol
  C=C[C@@H]1C[C@@]1(Cl)[C@H]1/C(=C\O)[C@H]1S   barrier 26.0 ± 0.8 kcal/mol   ΔE -69.1 ± 0.8 kcal/mol
# [OH+]=Cc1ccncc1
  O=CC1=CC=[N+]=CC1   barrier 40.5 ± 0.6 kcal/mol   ΔE 25.7 ± 0.6 kcal/mol
  O/C=C1/C=CC=[N+]=C1   barrier 95.6 ± 0.6 kcal/mol   ΔE -5.6 ± 0.6 kcal/mol
# CP(C)C/N=C(\[O-])O
  C=NC([O-])O.C=PC   barrier 71.8 ± 0.6 kcal/mol   ΔE 58.9 ± 0.6 kcal/mol
# N#CC[C@@H](O)[C@H](O)[C@@H]1CO1
  C=C=N.O=C[C@H](O)[C@@H]1CO1   barrier 55.2 ± 0.7 kcal/mol   ΔE 42.7 ± 0.7 kcal/mol
  CC(=O)[C@@H](O)[C@H](O)CC#N   barrier 63.6 ± 2.1 kcal/mol   ΔE -32.1 ± 0.7 kcal/mol
  N=C1C[C@@H](O)[C@@H]([C@@H]2CO2)O1   barrier 65.4 ± 0.7 kcal/mol   ΔE -1.5 ± 0.7 kcal/mol
  N#CCC(O)/C(O)=C\CO   barrier 65.6 ± 0.7 kcal/mol   ΔE -11.9 ± 0.7 kcal/mol
  N#C/C=C/[C@H](O)[C@@H]1CO1.O   barrier 68.9 ± 0.7 kcal/mol   ΔE 13.8 ± 0.7 kcal/mol
  N#CC/C(O)=C\C1CO1.O   barrier 78.4 ± 0.7 kcal/mol   ΔE 13.0 ± 0.7 kcal/mol
  N#CC/C=C(/O)C1CO1.O   barrier 79.1 ± 0.7 kcal/mol   ΔE 11.3 ± 0.7 kcal/mol
  N#CCC(O)/C=C1\CO1.O   barrier 85.6 ± 0.7 kcal/mol   ΔE 21.2 ± 0.7 kcal/mol
# CC1(PS)CCSC1=O
  CC1CCSC1=O.P=S   barrier 67.6 ± 0.6 kcal/mol   ΔE 22.6 ± 0.6 kcal/mol
  CC(C=O)(CC=S)PS   barrier 81.7 ± 0.6 kcal/mol   ΔE 32.8 ± 0.7 kcal/mol
  C.O=C1SCC/C1=P\S   barrier 82.8 ± 2.1 kcal/mol   ΔE 16.3 ± 0.6 kcal/mol
  CCSC(=O)/C(C)=P\S   barrier 91.4 ± 0.6 kcal/mol   ΔE 14.9 ± 0.6 kcal/mol
# CSC(F)OC(O)O
  CSC(O)F.O=CO   barrier 36.6 ± 0.6 kcal/mol   ΔE -0.9 ± 0.6 kcal/mol
  CSC(F)OC=O.O   barrier 45.8 ± 0.6 kcal/mol   ΔE 2.2 ± 0.6 kcal/mol
  CSC(F)OC(=O)O.[H][H]   barrier 83.5 ± 0.6 kcal/mol   ΔE 8.1 ± 0.6 kcal/mol